Hydrogen shift, calculated (gas phase, no zero-point energy; closed-shell steps only)

reaction energy, barrier in eV
CC1CNC(C)(C)SC1=O → CC1=C([O-])SC(C)(C)[NH2+]C1: 1.91 ± 0.03, 2.48 ± 0.03
N#CC1=CNCC1 → N#CC1C=[NH+][CH-]C1: 1.57 ± 0.02, 2.74 ± 0.02
Cl/C=C/C1=NOCN1 → Cl/C=C/C1=N[OH+]C[N-]1: 1.77 ± 0.02, 2.78 ± 0.02
CO[C@@H]1CON[C@@H](C)C1 → CO[C@@H]1[CH-]O[NH2+][C@@H](C)C1: 2.93 ± 0.03, 3.06 ± 0.03
C=C1OCC(O)C1=O → C=C1[OH+]CC(O)=C1[O-]: 2.94 ± 0.02, 3.38 ± 0.01
N#Cc1ccc([C@@H]2C(=O)NC(=O)[C@@H]2F)cc1 → N#CC1=CC/C(=C2\C(=O)NC(=O)C2F)C=C1: 1.01 ± 0.05, 3.79 ± 0.05